Loss of hydrogen chloride: 6 computed examples (gas phase, no zero-point energy; products apart; closed-shell steps only)

barrier, reaction energy in kcal/mol
- C=C=C(N)C(C)Cl → C=C=C(N)C=C.Cl: 48.7 ± 0.5, 18.8 ± 0.5
- NCCC(Cl)(Cl)CO → Cl.NC/C=C(\Cl)CO: 51.7 ± 0.6, 20.6 ± 0.6
- CC1(Cl)NN=C1Cl → C=C1NN=C1Cl.Cl: 58.1 ± 0.5, 20.7 ± 0.5
- N#CC(Cl)(C#N)C=N → Cl.N#CC1(C#N)C=N1: 74.1 ± 2.2, 28.6 ± 0.6
- CC/C(Cl)=C(\O)SN → CC=C=C(O)SN.Cl: 78.0 ± 0.6, 34.7 ± 0.6
- N[SiH](O)CCl → C=[Si](N)O.Cl: 82.5 ± 2.0, 38.5 ± 0.3